Substituent effects on [R]C=NC with vinyl alcohol (addition), calculated (electronic energies, gas phase; relative to separate molecules; lowest routes found; ±3 kJ/mol)

R = methyl: C/C=N/C.C=CO → CNC(C)CC=O

| R | barrier (kJ/mol) | reaction energy (kJ/mol) |
|---|---|---|
| methyl | 64 | -103 |
| acetyl | 60 | -104 |
| methoxymethyl | 58 | -112 |
| phenyl | 59 | -97 |
| dimethylphosphino | 67 | -95 |
| H | 56 | -119 |
| methoxy | 75 | -74 |
| oxiranyl | 68 | -106 |